Calculated start, saddle point and product (electronic energies, gas phase; machine-learned potential, ±0.7 kcal/mol)

C=CCCNCCS → C=CC.C=NCCS (loss of propene)

Reactant (Å):
C -2.603 0.439 -0.720
C -2.300 -0.737 -0.171
C -1.425 -0.909 1.029
C -0.105 -1.608 0.669
N 0.725 -0.924 -0.312
C 1.169 0.395 0.110
C 2.198 0.927 -0.872
S 2.800 2.581 -0.443
H -2.244 1.365 -0.290
H -3.223 0.508 -1.603
H -2.674 -1.645 -0.632
H -1.937 -1.517 1.780
H -1.226 0.062 1.483
H -0.322 -2.604 0.280
H 0.490 -1.741 1.575
H 0.204 -0.835 -1.177
H 1.630 0.292 1.096
H 0.361 1.131 0.209
H 3.029 0.234 -0.964
H 1.751 1.043 -1.860
H 3.352 2.242 0.726

Transition state (Å), 49.0 kcal/mol above it:
C -2.113 0.074 -0.758
C -2.372 -0.988 0.133
C -1.655 -1.097 1.312
C 0.165 -1.491 0.419
N 0.399 -0.580 -0.527
C 1.004 0.664 -0.055
C 2.209 0.999 -0.918
S 2.990 2.569 -0.464
H -1.962 1.058 -0.320
H -2.649 0.092 -1.699
H -2.864 -1.875 -0.249
H -1.810 -1.946 1.964
H -1.323 -0.189 1.801
H -0.050 -2.498 0.086
H 0.677 -1.409 1.372
H -0.836 -0.253 -0.967
H 1.311 0.584 0.994
H 0.287 1.485 -0.118
H 2.940 0.194 -0.887
H 1.896 1.119 -1.954
H 3.405 2.189 0.750

Product (Å), at 15.9 kcal/mol:
C -2.380 0.314 -0.466
C -2.550 -0.815 0.495
C -2.333 -0.733 1.808
C 0.653 -1.772 -0.061
N 0.853 -0.837 -0.892
C 1.339 0.423 -0.357
C 2.626 0.804 -1.068
S 3.244 2.436 -0.594
H -2.073 1.222 0.051
H -3.310 0.516 -0.996
H -2.869 -1.765 0.078
H -2.474 -1.584 2.458
H -2.019 0.197 2.265
H 0.288 -2.729 -0.419
H 0.823 -1.660 1.013
H -1.625 0.068 -1.216
H 1.503 0.376 0.728
H 0.588 1.189 -0.552
H 3.396 0.053 -0.902
H 2.448 0.860 -2.141
H 3.522 2.136 0.680

Bond lengths, start to saddle to product (Å; atoms in order): C3–C4 1.54, 2.07, 3.67; N5–H16 1.01, 1.35, 2.66; C1–H16 3.12, 1.33, 1.09


CC1(O)C(=O)CCCP1S → C/C(O)=C(/O)CC/C=P/S

Reactant (Å):
C 0.589 0.934 1.838
C -0.301 -0.078 1.135
O -1.126 -0.669 2.096
C -1.118 0.493 0.009
O -2.303 0.227 -0.064
C -0.407 1.296 -1.056
C 0.944 0.692 -1.465
C 0.894 -0.832 -1.410
P 0.811 -1.439 0.349
S -0.590 -2.966 -0.008
H -0.027 1.728 2.260
H 1.112 0.432 2.650
H 1.330 1.373 1.174
H -1.965 -0.845 1.645
H -0.279 2.316 -0.687
H -1.085 1.338 -1.907
H 1.750 1.061 -0.829
H 1.183 1.018 -2.477
H 1.781 -1.275 -1.862
H 0.027 -1.189 -1.971
H -0.347 -3.620 1.135

Transition state (Å), 50.2 kcal/mol above it:
C -0.056 0.956 2.295
C -0.759 0.242 1.194
O -1.641 -0.676 1.645
C -0.837 0.629 -0.133
O -1.568 -0.125 -0.934
C 0.157 1.475 -0.852
C 0.937 0.547 -1.862
C 0.751 -0.913 -1.487
P 1.154 -1.231 0.166
S 0.381 -3.167 0.313
H -0.772 1.553 2.859
H 0.385 0.229 2.974
H 0.727 1.604 1.916
H -2.086 -1.024 0.855
H 0.845 1.967 -0.168
H -0.366 2.246 -1.417
H 1.984 0.850 -1.849
H 0.566 0.705 -2.872
H 0.857 -1.680 -2.245
H -0.681 -0.784 -1.365
H 0.893 -3.407 1.526

Product (Å), at 29.7 kcal/mol:
C -0.226 1.309 2.324
C -1.096 0.694 1.289
O -2.217 0.136 1.829
C -0.877 0.635 -0.030
O -1.888 0.041 -0.791
C 0.281 1.200 -0.790
C 0.794 0.263 -1.883
C 1.180 -1.123 -1.450
P 1.222 -1.666 0.131
S 1.935 -3.629 -0.182
H -0.763 2.107 2.838
H 0.037 0.556 3.067
H 0.686 1.718 1.902
H -2.729 -0.212 1.087
H 1.091 1.434 -0.100
H -0.011 2.137 -1.273
H 1.658 0.728 -2.365
H 0.040 0.181 -2.671
H 1.468 -1.792 -2.256
H -1.517 -0.739 -1.217
H 1.804 -3.978 1.102

Changing bonds at start, saddle and product (Å; atoms numbered as listed): C2–P9 1.92, 2.62, 3.50; C8–H20 1.09, 1.44, 2.73; O5–H20 3.33, 1.19, 0.96


CCC/C(CCl)=N/OCl → CCC/C(=C/Cl)N=O.Cl (loss of hydrogen chloride)

Reactant (Å):
C -1.137 -0.905 1.530
C 0.015 0.065 1.749
C 1.051 0.010 0.627
C 0.473 0.360 -0.721
C 0.560 -0.638 -1.836
Cl 2.274 -1.029 -2.157
N -0.094 1.503 -0.813
O -0.630 1.704 -2.109
Cl -1.284 3.256 -2.164
H -1.846 -0.862 2.354
H -1.683 -0.665 0.617
H -0.777 -1.931 1.452
H 0.517 -0.161 2.690
H -0.367 1.083 1.824
H 1.476 -0.992 0.559
H 1.876 0.689 0.842
H 0.075 -1.564 -1.540
H 0.134 -0.270 -2.760

Transition state (Å), 29.7 kcal/mol above it:
C -1.279 -0.757 1.251
C -0.192 0.214 1.691
C 1.102 0.107 0.881
C 0.953 0.458 -0.571
C 0.466 -0.520 -1.572
Cl 1.465 -0.722 -2.985
N 1.236 1.656 -0.958
O 1.178 2.201 -2.048
Cl -2.046 0.471 -2.435
H -2.138 -0.701 1.916
H -1.637 -0.535 0.246
H -0.915 -1.786 1.268
H 0.056 0.033 2.739
H -0.562 1.238 1.627
H 1.497 -0.909 0.953
H 1.852 0.775 1.304
H 0.204 -1.486 -1.152
H -0.607 -0.084 -2.009

Product (Å), at -10.1 kcal/mol:
C -1.330 -0.800 1.155
C -0.308 0.227 1.618
C 1.086 -0.020 1.033
C 1.147 0.227 -0.445
C 1.096 -0.771 -1.335
Cl 1.036 -0.626 -3.044
N 1.087 1.635 -0.767
O 1.574 1.949 -1.833
Cl -2.207 1.067 -2.269
H -2.290 -0.636 1.641
H -1.494 -0.745 0.080
H -1.002 -1.812 1.399
H -0.227 0.201 2.706
H -0.634 1.231 1.349
H 1.393 -1.049 1.232
H 1.811 0.634 1.519
H 1.035 -1.795 -1.000
H -1.145 0.733 -2.898

Bond lengths, start to saddle to product (Å; atoms in order): C5–H18 1.08, 1.24, 3.12; O8–Cl9 1.69, 3.68, 3.91; Cl9–H18 3.85, 1.60, 1.28